Loss of methylamine: 9 computed examples (gas phase, no zero-point energy; products apart; closed-shell steps only; machine-learned potential, ±2 kJ/mol)

reaction energy, barrier in kJ/mol
CNC/C=C(/C)N | C=CC(C)=N.CN | 69 | 142
CC=C=NC(O)NC | CC=C=NC=O.CN | 53 | 161
CN[C@@H](C)[C@](O)(F)NC | CN.CNC(C)C(=O)F | 41 | 188
CCC1(NC)CO[SiH2]CN1 | CCC1=NC[SiH2]OC1.CN | 51 | 233
CN[C@@H]1C=C(S)[C@@H](O)C1 | CN.OC1=C(S)C=CC1 | 60 | 235
CNOC(O)(F)C(=N)NC | CN.CNOC(O)(F)C#N | 104 | 288
CNC/C=C(/C)N | C=CC(=C)N.CN | 82 | 298
COC(N)C#N | CN.N#CC=O | 71 | 310
CN[C@@H](C)[C@@H](C)Br | C=CC(C)Br.CN | 89 | 312